Calculated barriers (electronic energies, gas phase; relative to separate molecules; closed-shell steps only)

**CCN(C)CN(C)O**
→ CCN(C)/C=N/C.O: activation energy 256 ± 2 kJ/mol
→ C=NCN(C)CC.O: activation energy 265 ± 2 kJ/mol

**C/N=C1\CCC(=S)OC1=S**
→ CN1SC(=O)CCC1=C=S: activation energy 211 ± 3 kJ/mol
→ C/N=C(\CC=C=S)C(=O)S: activation energy 214 ± 3 kJ/mol
→ C/N=C1\SC12CCC(=S)O2: activation energy 238 ± 3 kJ/mol
→ C=NC1=C(S)OC(=S)CC1: activation energy 243 ± 3 kJ/mol
→ C/N=C1\CC=C(S)OC1=S: activation energy 251 ± 3 kJ/mol
→ C=CC(=S)OC(S)=C=NC: activation energy 316 ± 3 kJ/mol

**OC1=C(F)[C@@H]2C[C@H]12**
→ OC1=CCC=C1F: activation energy 131 ± 9 kJ/mol
→ O[C@]12C[C@H]1C=C2F: activation energy 143 ± 2 kJ/mol
→ C=C/C=C(/O)[C]F: activation energy 204 ± 2 kJ/mol
→ CC1C=C(F)C1=O: activation energy 216 ± 2 kJ/mol
→ C=C1C=C(F)C1O: activation energy 272 ± 2 kJ/mol

**C#CC(O)(O)C(C)(C=C)OC**
→ CO/C(C)=C\CC=C=C(O)O: activation energy 142 ± 2 kJ/mol
→ C#CC(=O)C(C)(C=C)OC.O: activation energy 203 ± 2 kJ/mol
→ C#C.C=CC(C)(OC)C(=O)O: activation energy 285 ± 2 kJ/mol
→ CO[C@@]1(C)C(O)=C=C[C@H]1CO: activation energy 288 ± 9 kJ/mol
→ C=C=C(C)OC.C=C=C(O)O: activation energy 301 ± 2 kJ/mol

**C=C1CC1(CC)NC**
→ C=N.CCC1=C(C)C1: activation energy 226 ± 2 kJ/mol
→ C#CC(C)(CC)NC: activation energy 354 ± 9 kJ/mol
→ C=C1C/C1=N\C.CC: activation energy 469 ± 2 kJ/mol

**C=CC(CON=S)C(C)=O**
→ C=CC(CSN=O)C(C)=O: activation energy 163 ± 3 kJ/mol
→ CC(=O)C1=CCN(S)OC1: activation energy 172 ± 9 kJ/mol
→ C=CC1=C(C)OSNOC1: activation energy 178 ± 3 kJ/mol
→ C=CC(=C)C(C)=O.O=NS: activation energy 196 ± 3 kJ/mol
→ C/C=C/CON=S.C=C=O: activation energy 291 ± 3 kJ/mol

**CNC/C=C/Cl.ClC1=C2CC2=CO1**
→ CNC[C@@H]1[C@@H](Cl)[C@]2(Cl)O[C@H]1C1=C2C1: activation energy 67 ± 4 kJ/mol
→ CN/C=C/[C@@H](Cl)[C@@]1(Cl)OC=C2C[C@@H]21: activation energy 141 ± 4 kJ/mol

**[BH3-]/[O+]=C(/Cl)CCC**
→ BOC(Cl)CCC: activation energy 62 ± 2 kJ/mol
→ B.CCC=C=O.Cl: activation energy 234 ± 2 kJ/mol
→ C=C.[BH3-][OH+]C(=C)Cl: activation energy 268 ± 2 kJ/mol
→ Cl.[BH3-][O+]=C1CCC1: activation energy 323 ± 2 kJ/mol
→ [BH3-][OH+]C1(Cl)CCC1: activation energy 359 ± 2 kJ/mol